Substituent effects on [R]C(=O)CCC=O (loss of formaldehyde), calculated (gas phase, no zero-point energy; products apart; closed-shell steps only; lowest routes found)

R = hydroxy: O=CCCC(=O)O → C=CC(=O)O.C=O

| R | barrier (kJ/mol) | reaction energy (kJ/mol) |
|---|---|---|
| 4-(trifluoromethyl)phenyl | 339 ± 5 | +140 ± 5 |
| hydroxy | 351 ± 1 | +136 ± 1 |
| propynyl | 335 ± 2 | +132 ± 2 |
| 2-furyl | 335 ± 2 | +137 ± 2 |
| dimethylphosphino | 337 ± 3 | +146 ± 3 |
| 4-methoxyphenyl | 336 ± 3 | +140 ± 2 |